Computed activation energies (gas phase, no zero-point energy; relative to separate molecules; from a machine-learned potential)

{
 "reactant": "C/C=N/CBr.N/C(O)=C/N=O",
 "reactions_kj_mol": [
  {
   "product": "C[C@H](NCBr)[C@H](N=O)C(=N)O",
   "barrier": 90,
   "error": 3,
   "type": "addition"
  },
  {
   "product": "C[C@H](/N=C\\Br)[C@](N)(O)CN=O",
   "barrier": 200,
   "error": 3,
   "type": "addition"
  }
 ]
}

{
 "reactant": "BrC#CC1CC1.C=CC(O)=C=N",
 "reactions_kj_mol": [
  {
   "product": "C=CC(=O)C(=N)/C(=C/Br)C1CC1",
   "barrier": 76,
   "error": 4,
   "type": "addition"
  },
  {
   "product": "N=C1C(O)=CCC(Br)=C1C1CC1",
   "barrier": 79,
   "error": 4,
   "type": "[4+2] cycloaddition"
  }
 ]
}

{
 "reactant": "COC1=CC(O)N=C1",
 "reactions_kj_mol": [
  {
   "product": "COc1c[nH]c(O)c1",
   "barrier": 156,
   "error": 2,
   "type": "[1,5] hydrogen shift"
  },
  {
   "product": "COC1=CN=CC1O",
   "barrier": 235,
   "error": 2,
   "type": "[1,5] shift of a group"
  },
  {
   "product": "COc1ccn(O)c1",
   "barrier": 274,
   "error": 2,
   "type": "[1,5] shift of a group"
  },
  {
   "product": "CO/C(C=N)=C/C=O",
   "barrier": 281,
   "error": 9
  },
  {
   "product": "C=C(/C=N\\C=O)OC",
   "barrier": 293,
   "error": 9
  }
 ]
}

{
 "reactant": "CN1C=CC=NC1",
 "reactions_kj_mol": [
  {
   "product": "C=N/C=C\\C=N\\C",
   "barrier": 113,
   "error": 2,
   "type": "ring opening"
  },
  {
   "product": "CN1C=NC=CC1",
   "barrier": 218,
   "error": 2,
   "type": "[1,5] hydrogen shift"
  },
  {
   "product": "[C-]#[N+]CN(C)C=C",
   "barrier": 386,
   "error": 2
  }
 ]
}

{
 "reactant": "NBCN",
 "reactions_kj_mol": [
  {
   "product": "[NH3+][BH-]1CN1",
   "barrier": 189,
   "error": 1
  },
  {
   "product": "NB1CN1.[H][H]",
   "barrier": 274,
   "error": 2,
   "type": "loss of hydrogen"
  },
  {
   "product": "N=BCN.[H][H]",
   "barrier": 339,
   "error": 1,
   "type": "loss of hydrogen"
  },
  {
   "product": "B=N.CN",
   "barrier": 351,
   "error": 1,
   "type": "loss of methylamine"
  },
  {
   "product": "B1CN1.N",
   "barrier": 356,
   "error": 1,
   "type": "loss of ammonia"
  }
 ]
}

{
 "reactant": "OCC1=NN=C=C1",
 "reactions_kj_mol": [
  {
   "product": "[O-]Cc1cc#[n+][nH]1",
   "barrier": 100,
   "error": 3,
   "type": "[1,4] hydrogen shift"
  },
  {
   "product": "C1=CC2(CO2)N=N1",
   "barrier": 240,
   "error": 2
  },
  {
   "product": "O/C=C1\\C=CN=N1",
   "barrier": 300,
   "error": 2,
   "type": "[1,5] hydrogen shift"
  }
 ]
}

{
 "reactant": "O=C1NOO1",
 "reactions_kj_mol": [
  {
   "product": "O=[NH+]C(=O)[O-]",
   "barrier": 56,
   "error": 9,
   "type": "ring opening"
  }
 ]
}

{
 "reactant": "N=CC1COC1.[O-]C1=NC2=N[S+]12",
 "reactions_kj_mol": [
  {
   "product": "N#CN=C=O.[S-]/[NH+]=C/C1COC1",
   "barrier": 41,
   "error": 4
  }
 ]
}

{
 "reactant": "CC(=S)C(=N)C(C)O",
 "reactions_kj_mol": [
  {
   "product": "CC(=S)[C@]1(N)O[C@H]1C",
   "barrier": 181,
   "error": 2
  },
  {
   "product": "C[C@H]1O[C@@](C)(S)C1=N",
   "barrier": 187,
   "error": 2
  },
  {
   "product": "CC(S)=C=N.CC=O",
   "barrier": 205,
   "error": 2,
   "type": "loss of acetaldehyde"
  },
  {
   "product": "CC(O)C#N.C[C]S",
   "barrier": 256,
   "error": 2
  },
  {
   "product": "CC(=S)/C(N)=C(/C)O",
   "barrier": 284,
   "error": 2,
   "type": "[1,3] hydrogen shift"
  },
  {
   "product": "C=CC(=N)C(C)=S.O",
   "barrier": 309,
   "error": 2,
   "type": "loss of water"
  }
 ]
}

{
 "reactant": "NCCC=C=C=O",
 "reactions_kj_mol": [
  {
   "product": "C=CC=C=O.C=N",
   "barrier": 157,
   "error": 2
  },
  {
   "product": "O=C=CC1CCN1",
   "barrier": 191,
   "error": 2
  },
  {
   "product": "O=C1C=CCCN1",
   "barrier": 218,
   "error": 2
  },
  {
   "product": "C=CC=C=C=O.N",
   "barrier": 226,
   "error": 2,
   "type": "loss of ammonia"
  }
 ]
}

{
 "reactant": "C=C/C=C(/C)OC(=C)S",
 "reactions_kj_mol": [
  {
   "product": "CC1=CCCCC(=S)O1",
   "barrier": 138,
   "error": 3
  },
  {
   "product": "C=C(S)C/C=C\\C(C)=O",
   "barrier": 174,
   "error": 3,
   "type": "[1,5] shift of a group"
  },
  {
   "product": "C=C/C=C(/C)O.C=C=S",
   "barrier": 185,
   "error": 3
  },
  {
   "product": "C#CS.C=CCC(C)=O",
   "barrier": 251,
   "error": 3
  },
  {
   "product": "C=C=CC=C.CC(=O)S",
   "barrier": 252,
   "error": 3
  }
 ]
}

{
 "reactant": "N=C1CC=CP1.NC(Cl)=C=O",
 "reactions_kj_mol": [
  {
   "product": "N=C1CC(C(=O)C(=N)Cl)CP1",
   "barrier": 97,
   "error": 3,
   "type": "addition"
  },
  {
   "product": "N=C1C=C[C@H](C(=O)[C@H](N)Cl)P1",
   "barrier": 142,
   "error": 3,
   "type": "addition"
  },
  {
   "product": "N=C1CC(NC(Cl)=C=O)CP1",
   "barrier": 227,
   "error": 3,
   "type": "addition"
  }
 ]
}